Calculated reactions, lowest barriers found (gas phase, electronic energies; relative to separate molecules; from a machine-learned potential, ±3 kJ/mol)

Start: C[C@]1(Cl)C[C@H]1O.N/C=N\C=O

| product | barrier (kJ/mol) | reaction energy (kJ/mol) |
|---|---|---|
| C[C@]1(Cl)[C@@H]([C@@H](N)/N=C\O)[C@H]1O | 191 | -32 |